Computed reactions, easiest found (gas phase, no zero-point energy; reactants and products apart)

{
  "reactant": "C1=CC2=CN2C1",
  "reactions_kcal_mol": [
    {
      "product": "C=C/C=C1C=N/1",
      "barrier": 19.2,
      "reaction_energy": -28.3,
      "error": 0.5,
      "type": "ring opening"
    },
    {
      "product": "C1=CN2CC2=C1",
      "barrier": 24.8,
      "reaction_energy": -38.1,
      "error": 0.5,
      "type": "[1,5] hydrogen shift"
    }
  ]
}

* * *

{
  "reactant": "O=C(P)C1=COC=CN1",
  "reactions_kcal_mol": [
    {
      "product": "[O-]C(=P)C1=[NH+]C=COC1",
      "barrier": 46.6,
      "reaction_energy": 12.1,
      "error": 0.6,
      "type": "[1,4] hydrogen shift"
    },
    {
      "product": "C1=COC=C(C2OP2)N1",
      "barrier": 69.5,
      "reaction_energy": 11.9,
      "error": 2.1
    },
    {
      "product": "C#CC(=O)P.N=CC=O",
      "barrier": 76.7,
      "reaction_energy": 44.6,
      "error": 0.6,
      "type": "retro-[4+2] cycloaddition"
    }
  ]
}

* * *

{
  "reactant": "C=C(C(F)C#N)N(C)CN",
  "reactions_kcal_mol": [
    {
      "product": "C/N=C(/C)C(F)C#N.C=N",
      "barrier": 46.9,
      "reaction_energy": 18.3,
      "error": 0.7
    },
    {
      "product": "C/C(=C(/F)C#N)N(C)CN",
      "barrier": 63.4,
      "reaction_energy": -4.3,
      "error": 0.7,
      "type": "[1,3] hydrogen shift"
    },
    {
      "product": "C=C(NC)C(F)C#N.C=N",
      "barrier": 68.2,
      "reaction_energy": 19.0,
      "error": 0.7
    }
  ]
}

* * *

{
  "reactant": "C[C@@H]1N[C@H](N)C[C@@H]1N",
  "reactions_kcal_mol": [
    {
      "product": "C[C@H](N)[C@@H](N)CC=N",
      "barrier": 54.0,
      "reaction_energy": 9.7,
      "error": 0.6
    },
    {
      "product": "C[C@@H](N)N[C@@H](C)C=N",
      "barrier": 99.6,
      "reaction_energy": 10.3,
      "error": 0.6
    }
  ]
}

* * *

{
  "reactant": "C/N=C1/CCN1.O=c1oc(=O)c(=O)os1",
  "reactions_kcal_mol": [
    {
      "product": "C=N[C@@]1([C@@]2(O)OSC(=O)OC2=O)CCN1",
      "barrier": 32.8,
      "reaction_energy": -9.7,
      "error": 1.1,
      "type": "addition"
    }
  ]
}

* * *

{
  "reactant": "CC1=C2C(C1)CC2(C)C",
  "reactions_kcal_mol": [
    {
      "product": "C=C(C)C1=CCC1(C)C",
      "barrier": 26.6,
      "reaction_energy": -31.0,
      "error": 0.4,
      "type": "ring opening"
    },
    {
      "product": "C=CCC(C)(C)C#CC",
      "barrier": 52.0,
      "reaction_energy": -20.5,
      "error": 2.0
    }
  ]
}